Isomers, calculated energies in kcal/mol (electronic energies, gas phase; best shapes found; ±0.6 kcal/mol)

CC(=O)Nc1ccc(Br)s1 < C/C(O)=N\c1ccc(Br)s1 < C=C(O)Nc1ccc(Br)s1 < C/C([O-])=N/c1ccc(Br)[sH+]1 < CC1=[NH+]/C(=C\C=C(/[S-])Br)O1
0.0, 10.1, 25.5, 63.3, 69.0

N#CCC1C=CC(=O)S1 < N#CCC1=CCC(=O)S1 < N#CCc1ccc(O)s1 < N#C/C=C1\C=CC(O)S1 < N#CC/C(S)=C/C=C=O < N#CCC=C=CC(O)=S < N#CC=C=C/C=C(/O)S
0.0, 1.7, 8.0, 14.9, 28.7, 36.9, 49.7

C/C(C#N)=C/O < CC(=C=N)C=O < [C-]#[N+]/C(C)=C\O
0.0, 16.4, 22.8

CC(=O)c1ccc([SiH3])s1 < O=CCc1ccc([SiH3])s1 < O=C/C=C1\CC=C([SiH3])S1 < C1=C[SiH2]SC(C2CO2)=C1 < [SiH3]c1ccc(C2CO2)s1 < [SiH3]c1ccc(C2[CH-][OH+]2)s1
0.0, 9.8, 22.7, 26.3, 31.8, 96.6